Computed reactions and their energies (gas phase, no zero-point energy; products apart; machine-learned potential, ±0.02 eV)

product, reaction energy (eV)

Reactions of CSC1CCC1=S
C=S.SC1=CCC1	1.49
CS[C@]12CC[C@H]1S2	0.17
CSC1CC(=S)C1	0.05
CSC1CC=C1S	0.28